Calculated barriers (electronic energies, gas phase; machine-learned potential)

product, barrier (kcal/mol)

Start: CCC(C)/C(Cl)=C(\O)C=O
CC[C@H](C)[C@@]1(Cl)C(=O)[C@H]1O	40.0 ± 0.7
CCC(C)=C=C(O)C=O.Cl	73.9 ± 0.7
CC[C@H](C)[C@@H](Cl)C(=O)C=O	76.4 ± 0.7
C/C=C(/Cl)C(=O)C=O.CC	79.0 ± 0.7
C[C@H]1[C@@H](C)[C@@]1(Cl)/C(O)=C/O	103.8 ± 2.1